Calculated reaction energies (gas phase, electronic energies; closed-shell steps only; ±0.7 kcal/mol)

CC1=C(CF)[C@@H](N)C[C@H]1O

| product | reaction energy (kcal/mol) |
|---|---|
| C[C@H]1[C@H](O)C[C@@H]2N[C@@]21CF | 10.1 |
| C/C(C=O)=C(\CF)C(C)N | 9.4 |
| C/C=C(\CF)C(N)CC=O | 10.5 |
| C/C(=C\CF)C(O)CC=N | 16.7 |